Loss of acetaldehyde, calculated (gas phase, no zero-point energy; closed-shell steps only)

barrier in kcal/mol
CC(=O)C1C=CCC1 → C1=CCC=C1.CC=O: 61.4 ± 0.4
C=CO[C@@H](N)[C@H](C)C#N → CC(C#N)C=N.CC=O: 39.4 ± 0.6
CC#CC(=C=C=S)C(C)O → CC#CC#CC=S.CC=O: 47.2 ± 0.7
C[C@@H](O)N1[C@@H](Cl)CC[C@H]1N=S → CC=O.S=N[C@@H]1CC[C@H](Cl)N1: 48.5 ± 2.1
C=C(CNC)C(C)O → C=CCNC.CC=O: 90.2 ± 0.6
CCO[Si@@H](C)[C@@H](C)S → CC=O.C[SiH2]C(C)S: 74.7 ± 0.6
CO/C(F)=C/C(=O)C(C)O → CC=O.COC(F)C=C=O: 72.0 ± 0.7
CC#CC(=O)OCC → CC=C=C=O.CC=O: 56.5 ± 0.3
CO/C(F)=C/C(=O)C(C)O → CC=O.CO/C(F)=C/C=O: 100.5 ± 0.7
C=CO[C@@H](N)[C@H](C)C#N → C/C(C#N)=C\N.CC=O: 42.5 ± 0.6